Computed reactions, easiest found (electronic energies, gas phase; reactants and products apart; from a machine-learned potential, ±3 kJ/mol)

CBC.N#CCC(F)F
→ CB(C)/N=C\CC(F)F: barrier 44 kJ/mol; energy change -156 kJ/mol
→ CB/N=C(\C)CC(F)F: barrier 104 kJ/mol; energy change -138 kJ/mol
→ CB(C)C(=N)CC(F)F: barrier 122 kJ/mol; energy change -67 kJ/mol
→ C.CBC(F)(F)CC#N: barrier 182 kJ/mol; energy change 6 kJ/mol


CBC.N#CCOC(F)(F)F
→ CB(C)/N=C/COC(F)(F)F: barrier 40 kJ/mol; energy change -170 kJ/mol
→ CB(C)N=CCOC(F)(F)F: barrier 41 kJ/mol; energy change -169 kJ/mol
→ CB/N=C(/C)COC(F)(F)F: barrier 99 kJ/mol; energy change -154 kJ/mol
→ CB(C)C(=N)COC(F)(F)F: barrier 128 kJ/mol; energy change -85 kJ/mol
→ C.CBC(C#N)OC(F)(F)F: barrier 159 kJ/mol; energy change -14 kJ/mol
→ CB(C)OCC#N.FC(F)F: barrier 275 kJ/mol; energy change -179 kJ/mol


CBC.CC#N
→ CC=NB(C)C: barrier 43 kJ/mol; energy change -143 kJ/mol
→ C/C=N\B(C)C: barrier 43 kJ/mol; energy change -143 kJ/mol
→ CBN=C(C)C: barrier 107 kJ/mol; energy change -124 kJ/mol
→ CB(C)CC#N.[H][H]: barrier 134 kJ/mol; energy change 4 kJ/mol
→ C.CBCC#N: barrier 152 kJ/mol; energy change -11 kJ/mol
→ CBCC(C)=N: barrier 351 kJ/mol; energy change -20 kJ/mol
→ C=C=[NH+][BH-](C)C: barrier 375 kJ/mol; energy change 62 kJ/mol